Calculated reactions, lowest barriers found (electronic energies, gas phase; reactants and products apart; closed-shell steps only; machine-learned potential)

product, barrier, reaction energy (kcal/mol)

**N=C1CC=CNC1=O**
N=C1CC=CN=C1O	46.8 ± 0.6	11.6 ± 0.6  ([1,3] hydrogen shift)
Nc1ccc[nH]c1=O	62.1 ± 0.6	-17.7 ± 0.6  ([1,3] hydrogen shift)
N=C/C=C\C(=N)C=O	70.5 ± 0.6	36.1 ± 0.6
N=C1CCC=NC1=O	84.1 ± 0.6	12.2 ± 0.6
N=CC1CC(=C=O)N1	94.2 ± 2.1	59.7 ± 0.6  ([3,3] sigmatropic shift)

**CNCC(N=S)[SiH2]C**
CNC/C=[N+](\[S-])[SiH2]C	16.6 ± 2.1	-25.3 ± 2.1  ([1,2] shift of a group)
C[SiH2]C1CN(C)SN1	37.4 ± 2.1	-16.7 ± 2.1
CNC/C(=N/S)[SiH2]C	47.5 ± 2.1	-14.7 ± 2.1  ([1,3] hydrogen shift)

**CO[C@@]1(COC=O)C[C@H]1N**
COC(C)(C=N)COC=O	58.9 ± 0.7	-12.8 ± 0.7

**O=C=C1[C]SC(N=O)=N1**
O=c1onc2sc#cn12	88.0 ± 2.1	19.4 ± 2.2

**N=C[C@@H]1N[C@@H]1CO**
N=C[CH-]/[NH+]=C\CO	40.1 ± 0.5	7.0 ± 0.5  (ring opening)
N=C[CH-]/[NH+]=C/CO	42.7 ± 0.5	9.2 ± 0.5  (ring opening)
N/C=C\N/C=C\O	47.5 ± 0.5	-8.4 ± 0.5
N=CC(N)/C=C/O	71.3 ± 0.5	-10.4 ± 0.5
C#N.OCC1CN1	106.2 ± 0.6	9.9 ± 0.5  (loss of hydrogen cyanide)

**BC1=C(C)CO1.FC1C=C1S**
C=C1C[O+]=C1[BH2-][C@@H]1[C@@H](F)[C@H]1S	13.9 ± 0.8	-24.2 ± 0.8  (addition)
C=C(C)C(=O)B[C@@]1(S)C[C@H]1F	25.4 ± 0.8	-71.1 ± 0.8

**C=C=C1C(C)=CNC1F**
C=C=C1C=NC=C1C.F	37.9 ± 0.7	8.4 ± 0.6  (loss of hydrogen fluoride)
C=Cc1c(C)c[nH]c1F	74.5 ± 0.7	-24.2 ± 0.7  ([1,3] hydrogen shift)
C=CC1=C(C)C=NC1F	80.2 ± 0.6	-14.3 ± 0.6  ([1,5] hydrogen shift)
C=C=C=C(C)[CH-]/[NH+]=C\F	81.4 ± 2.1	54.8 ± 0.7  (ring opening)
C#CC1=C(C)CNC1F	87.1 ± 0.7	2.1 ± 0.6  ([1,5] hydrogen shift)

**CON(C)N=O.OC#COCS**
CON(C)NOC(=C=O)OCS	20.4 ± 0.8	-32.5 ± 0.8  (addition)

**C=C(N)[SiH](C=O)N=O**
[NH2+]=C1CN([O-])[SiH]1C=O	24.4 ± 2.2	12.9 ± 2.1  (ring closure (ring of 4))
N=C1C[C@@H](O)[Si@@H]1N=O	52.0 ± 2.1	10.2 ± 2.1
C=C(N)/[Si](=C/O)N=O	56.9 ± 2.1	17.5 ± 2.1  ([1,3] hydrogen shift)

**O=C1NC1(F)CCS**
N=C(F)CCS.[C-]#[O+]	32.3 ± 0.6	-23.9 ± 0.6  (retro-[2+1] cycloaddition)
O[C@@]12N[C@]1(F)CCS2	42.3 ± 0.6	-5.0 ± 0.6
N=C(O)/C(F)=C/CS	45.3 ± 0.6	-17.2 ± 0.6
F.O=C1N=C1CCS	58.5 ± 0.6	12.4 ± 0.6  (loss of hydrogen fluoride)
F.O=C1N/C1=C/CS	63.9 ± 0.6	22.6 ± 0.6  (loss of hydrogen fluoride)
O=C/N=C(\F)CCS	68.2 ± 2.1	-24.0 ± 0.6
OC1=NC1(F)CCS	71.3 ± 0.6	5.4 ± 0.6  ([1,3] hydrogen shift)

**C[C@@](O)([SiH3])[C@](O)(S)[C@H]1C[C@H]1O**
C[C@@](O)([SiH3])C(=S)[C@H]1C[C@H]1O.O	37.0 ± 0.8	4.4 ± 0.8  (loss of water)

**CC(C)(CO)C(O)C=O**
CC(C)(CO)[C@@H]1O[C@H]1O	57.0 ± 0.4	17.2 ± 0.4
C=C(C)CO.O/C=C\O	59.9 ± 0.4	35.0 ± 0.4
C[C@@]1(CO)C[C@H](O)[C@@H]1O	86.4 ± 0.4	11.3 ± 0.4
C=O.CC(C)C(O)C=O	94.7 ± 0.4	20.9 ± 0.4  (loss of formaldehyde)
CC(C)CO.O=CC=O	96.2 ± 0.4	24.2 ± 0.4
CC[C@@](C)(O)[C@@H](O)C=O	104.2 ± 0.4	-3.0 ± 0.4